Easiest reactions found, calculated (gas phase, electronic energies; from a machine-learned potential, ±0.5 kcal/mol)

# C#CC(C[SiH3])N=O
→ [SiH3]Cc1ccon1: Ea = 36.6 kcal/mol, ΔE -64.9 kcal/mol
→ C=C1[SiH2]CC1N=O: Ea = 49.4 kcal/mol, ΔE -19.5 kcal/mol